Calculated reactions (gas phase, no zero-point energy; products apart; closed-shell steps only)

CC(C)[NH:1]P(C)[SH:2] → CC(C)[NH2+:1]P(C)[S-:2] ([1,3] hydrogen shift): broken S2–H3; formed N1–H3; Ea = 26 ± 1 kcal/mol   reaction energy 9 ± 1 kcal/mol

CC(C)N[P:1]([CH3:2])[SH:3] → CC(C)N[P:1]=[S:3].[CH4:2] (loss of methane): broken P1–C2, S3–H4; formed C2–H4; Ea = 56 ± 1 kcal/mol   reaction energy 1 ± 1 kcal/mol

CC(C)[NH:1][P:2](C)[SH:3] → CC(C)/[N:1]=[P:2]/C.[SH2:3] (loss of hydrogen sulfide): broken N1–H4, P2–S3; formed S3–H4; Ea = 57 ± 1 kcal/mol   reaction energy 38 ± 1 kcal/mol

CP(N[CH:2](C)[CH3:1])[SH:3] → CP(/[NH+]=[CH:2]/C)[S-:3].[CH4:1] (loss of methane): broken C1–C2, S3–H4; formed C1–H4; Ea = 66 ± 1 kcal/mol   reaction energy 29 ± 1 kcal/mol

* * *

CC[C@@:1](F)([CH2:2][OH:3])[C@H:4](C)[Cl:5] → CC/[C:1](F)=[CH:4]\C.[CH2:2]=[O:3].[ClH:5] (fragmentation): broken C1–C2, O3–H6, C4–Cl5; formed Cl5–H6; Ea = 56 ± 1 kcal/mol   reaction energy 39 ± 1 kcal/mol

CC[C@@](F)(CO)[C@H:1]([CH3:2])[Cl:3] → CCC(F)(CO)[CH:1]=[CH2:2].[ClH:3] (loss of hydrogen chloride): broken C1–Cl3, C2–H4; formed Cl3–H4; Ea = 60 ± 1 kcal/mol   reaction energy 20 ± 1 kcal/mol

CC[C@:1](CO)([F:2])[C@H:3](C)Cl → CC/[C:1](CO)=[C:3](\C)Cl.[FH:2] (loss of hydrogen fluoride): broken C1–F2, C3–H4; formed F2–H4; Ea = 60 ± 1 kcal/mol   reaction energy 15 ± 1 kcal/mol

CC[C@@:1]([C@H](C)Cl)([F:2])[CH2:3]O → CC/[C:1](C(C)Cl)=[CH:3]\O.[FH:2] (loss of hydrogen fluoride): broken C1–F2, C3–H4; formed F2–H4; Ea = 61 ± 1 kcal/mol   reaction energy 11 ± 1 kcal/mol

C[C@H](Cl)[C@:2](CO)([CH2:1]C)[F:3] → CC(Cl)/[C:2](CO)=[CH:1]/C.[FH:3] (loss of hydrogen fluoride): broken C1–H4, C2–F3; formed F3–H4; Ea = 61 ± 1 kcal/mol   reaction energy 16 ± 1 kcal/mol

CC[C@:1](F)([C@H](C)Cl)[CH2:2][OH:3] → CC[C@H:1](F)[C@H](C)Cl.[CH2:2]=[O:3] (loss of formaldehyde): broken C1–C2, O3–H4; formed C1–H4; Ea = 101 ± 1 kcal/mol   reaction energy 20 ± 1 kcal/mol

* * *

OCN(S)/C(=C/[SH:3])[CH2:2][OH:1] → OCN(S)C(C=[S:3])=[CH2:2].[OH2:1] (loss of water): broken O1–C2, S3–H4; formed O1–H4; Ea = 33 ± 1 kcal/mol   reaction energy 12 ± 1 kcal/mol

OC/C(=[CH:1]\S)[N:2](S)[CH2:3][OH:4] → OC/C([CH2:1]S)=[N:2]\S.[CH2:3]=[O:4] (loss of formaldehyde): broken N2–C3, O4–H5; formed C1–H5; Ea = 40 ± 1 kcal/mol   reaction energy 14 ± 1 kcal/mol

OCN(S)/C(=C/[SH:2])[CH2:1]O → OCN(S)/C(C=[S:2])=[CH:1]\O.[H:3][H:4] (loss of hydrogen): broken C1–H3, S2–H4; formed H3–H4; Ea = 48 ± 1 kcal/mol   reaction energy 27 ± 1 kcal/mol

OC/C(=C\S)[N:1](S)[CH2:2][OH:3] → OC/C(=C\S)[NH:1]S.[CH2:2]=[O:3] (loss of formaldehyde): broken N1–C2, O3–H4; formed N1–H4; Ea = 51 ± 1 kcal/mol   reaction energy 18 ± 1 kcal/mol

* * *

C[C:2]1([CH3:1])CCC(=[C:3]=C=O)[O:4]1 → C[C:2](CCC([CH:3]=C=O)=[O:4])=[CH2:1] (rearrangement): broken C1–H5, C2–O4; formed C3–H5; Ea = 57 ± 1 kcal/mol   reaction energy -5 ± 1 kcal/mol

C[C:1]1([CH3:2])CCC(=C=C=O)[O:3]1 → C[C:1](CCC(=C=C=O)[OH:3])=[CH2:2] (rearrangement): broken C1–O3, C2–H4; formed O3–H4; Ea = 62 ± 1 kcal/mol   reaction energy 14 ± 1 kcal/mol

C[C:1]1(C)[CH2:2]CC(=[C:3]=C=O)[O:4]1 → C[C:1](C)=[CH:2]CC([CH:3]=C=O)=[O:4] (rearrangement): broken C1–O4, C2–H5; formed C3–H5; Ea = 72 ± 2 kcal/mol   reaction energy -7 ± 1 kcal/mol

CC1([CH3:1])CC[C:2](=[C:3]=C=O)O1 → C[C@]12CC[C@:2]([CH:3]=C=O)(O1)[CH2:1]2 (rearrangement): broken C1–H4; formed C1–C2, C3–H4; Ea = 95 ± 1 kcal/mol   reaction energy 9 ± 1 kcal/mol

CC1(C)O[C:2](=C=C=[O:3])C[CH2:1]1 → CC1(C)O[C@@:2]2(C#C[OH:3])C[C@@H:1]12 (rearrangement): broken C1–H4; formed C1–C2, O3–H4; Ea = 114 ± 1 kcal/mol   reaction energy 61 ± 1 kcal/mol